Calculated reaction path (gas phase, no zero-point energy; from a machine-learned potential, ±3 kJ/mol)

CC(=O)C(N)OCCO → C/C(O)=C(/N)OCCO ([1,3] hydrogen shift)

20
reactant, positions in Å
C -1.98 -0.84 -1.71
C -1.74 -0.42 -0.29
O -2.38 -0.84 0.65
C -0.60 0.57 -0.04
N -0.78 1.75 -0.83
O 0.58 -0.17 -0.33
C 1.74 0.32 0.33
C 1.86 -0.27 1.71
O 1.94 -1.68 1.66
H -2.31 0.02 -2.29
H -1.05 -1.20 -2.14
H -2.74 -1.62 -1.74
H -0.64 0.84 1.01
H -0.20 2.51 -0.52
H -0.58 1.57 -1.80
H 1.73 1.42 0.38
H 2.59 0.01 -0.28
H 1.01 0.04 2.33
H 2.77 0.08 2.19
H 1.19 -1.98 1.14

20
transition state, 302 kJ/mol above the reactant
C -1.89 -1.29 -1.34
C -1.66 -0.30 -0.26
O -2.48 -0.13 0.69
C -0.54 0.62 -0.06
N -0.88 1.92 -0.57
O 0.66 0.07 -0.59
C 1.82 0.50 0.11
C 1.98 -0.28 1.40
O 2.06 -1.67 1.14
H -2.31 -0.75 -2.19
H -0.93 -1.70 -1.65
H -2.57 -2.07 -1.03
H -1.60 0.56 1.13
H -0.46 2.66 -0.04
H -0.62 2.01 -1.55
H 1.78 1.57 0.32
H 2.66 0.30 -0.55
H 1.15 -0.06 2.07
H 2.91 0.01 1.89
H 1.36 -1.86 0.51

20
product, 28 kJ/mol relative to the reactant
C -1.51 -1.62 -0.79
C -1.54 -0.21 -0.31
O -2.74 0.15 0.23
C -0.54 0.68 -0.39
N -0.75 2.00 0.08
O 0.63 0.35 -1.05
C 1.82 0.57 -0.28
C 1.85 -0.27 0.97
O 1.79 -1.65 0.69
H -2.34 -1.79 -1.47
H -0.58 -1.82 -1.32
H -1.62 -2.31 0.05
H -2.65 1.08 0.47
H -0.18 2.23 0.88
H -0.58 2.69 -0.64
H 1.92 1.63 -0.03
H 2.63 0.29 -0.94
H 1.03 0.02 1.64
H 2.79 -0.10 1.50
H 1.01 -1.80 0.14

Changing bonds at start, saddle and product (Å; atoms numbered as listed): C4-H13 1.09, 1.59, 2.31; O3-H13 2.46, 1.21, 0.97


COC(=O)CNOC(C)=O → CC(=O)O.COC(=O)C=N (loss of acetic acid)

19
reactant, positions in Å
C -0.29 -1.27 -1.16
N 0.31 -1.86 0.01
O -0.28 -1.15 1.12
C 0.61 -0.83 2.08
C -0.07 -0.19 3.24
O 1.79 -1.06 1.98
C 0.05 0.19 -1.36
O 0.97 0.76 -0.84
O -0.80 0.77 -2.23
C -0.51 2.14 -2.51
H -1.37 -1.40 -1.13
H 0.08 -1.83 -2.03
H 1.30 -1.59 0.07
H -0.50 -0.97 3.87
H 0.66 0.37 3.82
H -0.88 0.46 2.91
H 0.48 2.24 -2.94
H -1.27 2.46 -3.22
H -0.57 2.73 -1.60

19
transition state, 242 kJ/mol above the reactant
C -0.14 -1.15 -1.10
N 0.78 -1.93 -0.48
O -0.16 -1.63 1.22
C 0.42 -1.02 2.27
C -0.55 -0.28 3.14
O 1.61 -1.10 2.46
C 0.24 0.27 -1.41
O 1.16 0.84 -0.88
O -0.57 0.80 -2.33
C -0.24 2.15 -2.70
H -0.69 -1.08 0.09
H -0.82 -1.65 -1.78
H 1.55 -1.34 -0.12
H -1.10 -1.00 3.74
H -0.00 0.39 3.80
H -1.27 0.28 2.55
H 0.76 2.19 -3.12
H -0.98 2.43 -3.43
H -0.29 2.80 -1.83

19
product, -100 kJ/mol relative to the reactant
C -0.97 -2.09 -1.53
N -0.37 -2.94 -0.82
O 1.66 -0.96 1.17
C 2.33 -0.07 1.93
C 1.60 1.23 2.17
O 3.41 -0.34 2.38
C -1.11 -0.64 -1.15
O -0.65 -0.15 -0.15
O -1.79 0.03 -2.06
C -1.98 1.43 -1.78
H 0.83 -0.58 0.84
H -1.41 -2.38 -2.48
H 0.01 -2.50 0.03
H 0.81 1.06 2.90
H 2.30 1.97 2.56
H 1.13 1.60 1.25
H -1.02 1.90 -1.58
H -2.44 1.85 -2.67
H -2.63 1.55 -0.92

Bond lengths, start to saddle to product (Å; atoms in order): C1-H11 1.09, 1.31, 3.33; N2-O3 1.45, 1.97, 3.45; O3-H11 2.51, 1.37, 0.97